Loss of hydrogen fluoride, calculated barrier and reaction energy (gas phase, electronic energies; reactants and products apart; closed-shell steps only; ±0.6 kcal/mol)

barrier, reaction energy in kcal/mol
COC=C=NC(C)F → C/C=N/C#COC.F: 70.0, 26.8
CP(C)C(C)(F)CN → C=C(CN)P(C)C.F: 54.3, 15.8
C[C@H]1CC[C@@](F)(S)O1 → CC1CC=C(S)O1.F: 46.4, 17.8
CC(N)(F)C1=CCNC1 → CC(=N)C1=CCNC1.F: 39.9, 12.1
CN1NC1F.N[C@H](O)[C@@H](O)F → CN1NC1F.F.NC(O)C=O: 33.1, 13.6
C=C(C)SC(C)(N)F → C=C(C)SC(C)=N.F: 39.4, 11.0